Calculated reactions, lowest barriers found (gas phase, electronic energies; reactants and products apart; closed-shell steps only; machine-learned potential)

product, barrier, reaction energy (kcal/mol)

**CC1CSS1**
CC1CS1=S	41.1 ± 2.0	12.0 ± 0.3
C=S.CC=S	56.7 ± 2.0	32.1 ± 0.4


**CS(=O)(=O)Oc1cccc(C[N+](=O)[O-])c1**
C=C1C=C(OS(C)(=O)=O)C=CC1ON=O	56.9 ± 1.1	32.1 ± 1.1
CS(=O)(=O)Oc1cccc(/C=[N+](\[O-])O)c1	64.5 ± 1.1	7.4 ± 1.1
CS(=O)(=O)Oc1cccc(/C=[N+](/[O-])O)c1	69.8 ± 1.1	11.2 ± 1.1


**C=NC(S)OC.OC/C=N/O**
CO/C(S)=N\CC(CO)NO	33.1 ± 0.8	-23.6 ± 0.8


**CO[C@H]1C[C@H](C)[C@H](C)[C@H](S)C1**
CC[C@@H](C)C[C@@H](CC=S)OC	76.2 ± 0.8	21.4 ± 0.8
C=C[C@@H](C)C[C@@H](CCS)OC	107.6 ± 0.8	24.9 ± 0.8


**CN=C1CC1.O=C1CCC1=S**
C=NC1(C2(O)CCC2=S)CC1	29.4 ± 0.8	-27.6 ± 0.8
CN(C1=CC1)C1(O)CCC1=S	30.1 ± 0.8	0.2 ± 0.8


**O=[N+]([O-])Nc1cccc(CF)c1**
[O-]/[N+](O)=N\c1cccc(CF)c1	36.5 ± 0.8	6.6 ± 0.8
N=C1C=CC=C(CF)C1ON=O	46.6 ± 0.9	13.2 ± 0.8
N=C1C=C(CF)C=CC1ON=O	46.8 ± 0.9	13.4 ± 0.8
N=[N+]([O-])Oc1cccc(CF)c1	63.0 ± 0.9	13.8 ± 0.8